Calculated barriers for different R in [R]NC(=S)NC(F)F ([1,3] hydrogen shift) (electronic energies, gas phase; closed-shell steps only; lowest routes found; from a machine-learned potential)

R = chloromethyl: FC(F)NC(=S)NCCl → FC(F)[NH2+]/C([S-])=N/CCl

| R | barrier (kJ/mol) | reaction energy (kJ/mol) |
|---|---|---|
| 4-methylphenyl | 191 ± 4 | +123 ± 4 |
| acetoxy | 198 ± 3 | +120 ± 3 |
| chloromethyl | 204 ± 3 | +138 ± 3 |
| carboxymethyl | 210 ± 3 | +141 ± 3 |
| H | 220 ± 2 | +141 ± 2 |
| formyl | 249 ± 3 | +161 ± 3 |